Loss of water, calculated (gas phase, electronic energies; products apart; closed-shell steps only)

(barrier, reaction energy; kcal/mol)
C[C@H](C(=O)F)[C@@H](C)CO → C=C(C)C(C)C(=O)F.O: 71.5 ± 0.6, 11.0 ± 0.6
CC[C@@H](N)[C@H](O)S → CC/C(N)=C\S.O: 78.5 ± 0.5, 10.4 ± 0.5
O=C1C[C@@H](CO)[C@H](O)C1 → O.O=C1CC=C(CO)C1: 73.0 ± 0.4, 11.6 ± 0.4
O=C1CC(O)(Cl)NO1 → O.O=C1CC(Cl)=NO1: 60.7 ± 0.6, 8.5 ± 0.6
CC1(C)SC=NC1(O)O → CC1(C)SC=NC1=O.O: 44.7 ± 0.6, 3.3 ± 0.6
C#CO[C@@H](C)S[C@@H](C)O → C#COC(C)SC=C.O: 72.6 ± 0.6, 18.0 ± 0.6
C=C1C[C@@]1(C)[C@](N)(O)F → C=C1CC1(C)C(=N)F.O: 62.1 ± 0.6, 14.2 ± 0.6
CC(=N)C(C)C(=O)OCNO → CC(=N)C(C)C(=O)OC=N.O: 69.2 ± 0.8, -22.1 ± 0.8
CCN(O)C1(O)CCCS1 → C/C=N\C1(O)CCCS1.O: 68.2 ± 0.7, -20.4 ± 0.7
O=C1C[C@@H](CO)[C@H](O)C1 → O.O=C1C=CC(CO)C1: 61.7 ± 0.4, 8.9 ± 0.4
CN[C@@](C)(O)[C@H](C)OC → CN/C(C)=C(/C)OC.O: 50.6 ± 0.6, 16.0 ± 0.6
C=C(C)C(NN)C(O)O → C=C(C)C(C=O)NN.O: 43.8 ± 0.6, 14.0 ± 0.6
CC1(O)CCSC1=O → CC1=CCSC1=O.O: 71.8 ± 0.6, 8.5 ± 0.6
OCC(O)(O)C(O)CBr → O.O/C=C(\O)C(O)CBr: 72.3 ± 0.6, 16.4 ± 0.6
C#CC(O)NC=O → C#C/C=N/C=O.O: 58.3 ± 0.5, 22.4 ± 0.5